Computed reactant, transition state and product (gas phase, no zero-point energy; from a machine-learned potential, ±0.4 kcal/mol)

O/C=C(\Cl)C(O)=S → O=C(S)/C(Cl)=C/O ([1,3] hydrogen shift)

Start (Å)
O -1.266 -0.412 -2.019
C -0.292 -0.265 -1.123
C -0.478 0.018 0.182
Cl -2.092 0.208 0.752
C 0.623 0.167 1.118
O 1.811 -0.012 0.509
S 0.491 0.508 2.706
H -2.113 -0.281 -1.570
H 0.700 -0.393 -1.526
H 2.481 0.104 1.195

Saddle point (Å), 28.8 kcal/mol above the start
O -1.306 -0.421 -2.077
C -0.309 -0.282 -1.210
C -0.453 -0.000 0.099
Cl -2.035 0.205 0.752
C 0.700 0.131 0.962
O 1.886 -0.014 0.515
S 0.723 0.478 2.618
H -2.143 -0.287 -1.611
H 0.675 -0.414 -1.633
H 2.130 0.247 1.812

Product (Å), -1.7 kcal/mol from the start
O -1.438 -0.418 -2.085
C -0.364 -0.300 -1.304
C -0.378 -0.023 0.010
Cl -1.892 0.212 0.812
C 0.887 0.080 0.760
O 1.962 -0.078 0.232
S 0.708 0.453 2.492
H -2.229 -0.271 -1.550
H 0.577 -0.447 -1.810
H 2.035 0.432 2.667

Bond lengths, start to saddle to product (Å; atoms in order): O6–H10 0.97, 1.34, 2.49; S7–H10 2.53, 1.64, 1.34


CCC(OC)OC(C)C → C/C=C\OC.CC(C)O

Start (Å)
C -0.895 2.313 1.341
C -1.409 0.884 1.246
C -0.312 -0.112 0.932
O 0.602 -0.082 1.989
C 1.637 -1.031 1.844
O 0.332 0.227 -0.276
C 0.289 -0.763 -1.301
C 1.356 -0.382 -2.302
C -1.089 -0.828 -1.938
H -0.170 2.408 2.147
H -0.410 2.606 0.411
H -1.715 3.002 1.533
H -1.878 0.584 2.183
H -2.160 0.803 0.459
H -0.718 -1.129 0.840
H 2.255 -0.967 2.734
H 1.228 -2.043 1.761
H 2.246 -0.818 0.964
H 0.531 -1.738 -0.860
H 1.138 0.601 -2.716
H 1.389 -1.104 -3.117
H 2.333 -0.346 -1.824
H -1.102 -1.570 -2.737
H -1.344 0.144 -2.358
H -1.852 -1.101 -1.211

Saddle point (Å), 65.8 kcal/mol above the start
C -0.690 2.346 1.887
C -1.067 0.915 1.581
C -0.114 -0.106 1.788
O 1.133 0.189 2.023
C 2.063 -0.846 1.686
O -0.171 -0.272 -0.400
C -0.107 -0.948 -1.624
C 0.905 -0.307 -2.564
C -1.489 -0.997 -2.263
H -0.638 2.533 2.960
H 0.278 2.589 1.455
H -1.429 3.023 1.463
H -2.076 0.609 1.842
H -0.955 0.636 0.369
H -0.393 -1.152 1.798
H 3.025 -0.537 2.076
H 1.755 -1.789 2.134
H 2.072 -0.928 0.600
H 0.214 -1.984 -1.435
H 0.606 0.720 -2.780
H 0.979 -0.854 -3.506
H 1.892 -0.281 -2.101
H -1.482 -1.556 -3.199
H -1.830 0.019 -2.467
H -2.200 -1.464 -1.581

Product (Å), 14.5 kcal/mol from the start
C -1.999 1.021 1.974
C -1.893 -0.432 1.640
C -0.750 -1.105 1.542
O 0.459 -0.494 1.724
C 1.570 -1.379 1.727
O 1.469 0.882 -0.613
C 0.705 0.195 -1.597
C 1.532 0.182 -2.863
C -0.643 0.863 -1.801
H -2.512 1.165 2.925
H -1.016 1.481 2.046
H -2.572 1.555 1.215
H -2.800 -0.996 1.468
H 1.031 0.744 0.233
H -0.712 -2.161 1.301
H 2.451 -0.769 1.904
H 1.470 -2.120 2.522
H 1.673 -1.882 0.763
H 0.539 -0.840 -1.271
H 1.725 1.205 -3.187
H 1.007 -0.343 -3.660
H 2.487 -0.310 -2.690
H -1.234 0.323 -2.543
H -0.502 1.885 -2.151
H -1.206 0.884 -0.868

Changing bonds at start, saddle and product (Å; atoms numbered as listed): C2–H14 1.09, 1.25, 3.45; C3–O6 1.41, 2.19, 3.68; O6–H14 2.66, 1.42, 0.96